Lowest calculated barriers found (gas phase, no zero-point energy; relative to separate molecules; closed-shell steps only; machine-learned potential, ±0.8 kcal/mol)

Start: NC12CN1C[S+]2[BH2-]C(=O)NO
  NC1=[N+](CS[BH2-]C(=O)NO)C1   Ea = 17.6 kcal/mol, energy change -3.1 kcal/mol  (ring opening)
  NC12CN1C[S+]2[BH2-]C(O)N=O   Ea = 58.2 kcal/mol, energy change 29.2 kcal/mol

* * *

Start: C#CC#CCS.OC1(F)NC1=S
  C=C(C#CCS)SC1=NC1(O)F   Ea = 26.0 kcal/mol, energy change -34.8 kcal/mol  (addition)

* * *

Start: C[C@@H]1CC=C(O)C[C@@]1(C)S
  C[C@@H]1CCC(=O)C[C@@]1(C)S   Ea = 60.7 kcal/mol, energy change -8.9 kcal/mol  ([1,3] hydrogen shift)
  CCC/C=C(/O)CC(C)=S   Ea = 76.0 kcal/mol, energy change 17.9 kcal/mol